Isomers, calculated energies in kJ/mol (gas phase, no zero-point energy; best shapes found; from a machine-learned potential)

| isomer | energy |
|---|---|
| O=C1OC([O-])=CC1=C=CF | 0 |
| C#CC1=CC(=O)OC1([O-])F | 19 ± 3 |
| C#CC1(F)C=C([O-])OC1=O | 46 ± 3 |
| [CH-]=C(F)C1=CC(=O)OC1=O | 89 ± 3 |

---

| isomer | energy |
|---|---|
| N=C=NBr | 0 |
| BrC1N=N1 | 65 ± 1 |
| BrC1=NN1 | 142 ± 1 |

---

| isomer | energy |
|---|---|
| C=C1OC=[NH+]C1([S-])Cl | 0 |
| C=C1O[C@H]2N[C@]1(Cl)S2 | 8 ± 2 |
| C=C1OC([S-])[NH+]=C1Cl | 20 ± 2 |

---

| isomer | energy |
|---|---|
| ClC=C1OC=CO1 | 0 |
| O=C/C(Cl)=C1\CO1 | 58 ± 2 |
| O=C=C(Cl)C1CO1 | 64 ± 2 |
| C=COC(Cl)=C=O | 76 ± 2 |
| O=CCOC#CCl | 158 ± 2 |
| O/C=C/OC#CCl | 197 ± 2 |

---

| isomer | energy |
|---|---|
| C[C@H]1N2C=CC[Si@@H]1O[C@H]2F | 0 |
| CC1[SiH2]CC=CN1C(=O)F | 35 ± 3 |
| C=C[SiH2]C/C=C\NC(=O)F | 85 ± 3 |
| CC[SiH2]/C=C\C=N\C(=O)F | 114 ± 3 |
| C=C[SiH2]C/C=C\N=C(\O)F | 166 ± 3 |

---

| isomer | energy |
|---|---|
| C=CCC(C=N)C=O | 0 |
| C1=C2CCCC2NO1 | 97 ± 2 |
| C[C@H]1C[C@]12C=NOC2 | 111 ± 2 |
| C=CCC1=CNOC1 | 156 ± 2 |

---

| isomer | energy |
|---|---|
| CSC(O)(Cl)NOC=O | 0 |
| CS[C@]1(Cl)NO[C@H](O)O1 | 15 ± 3 |
| CSC(Cl)(NO)OC=O | 27 ± 3 |

---

| isomer | energy |
|---|---|
| CCC[C@]12CC[C@H]1S2 | 0 |
| CCCC1=C(S)CC1 | 5 ± 2 |
| CC/C=C1/CCC1S | 12 ± 2 |
| CCCC1=CCC1S | 19 ± 2 |
| CCCC1(S)C=CC1 | 28 ± 2 |

---

| isomer | energy |
|---|---|
| CC(=O)CCNC=O | 0 |
| C=C(O)CCNC=O | 50 ± 2 |
| CC(=O)CC/N=C\O | 54 ± 2 |
| CC(=O)CC/N=C/O | 55 ± 2 |
| CC1(O)CCN1C=O | 72 ± 2 |
| C=C(O)CC/N=C/O | 105 ± 2 |
| C/C(O)=C\C/N=C\O | 120 ± 2 |

---

| isomer | energy |
|---|---|
| OP1CC=NC1C#CF | 0 |
| O/P=C/C=N\C=C=CF | 21 ± 3 |
| OP1CC1/N=C\C#CF | 76 ± 3 |
| OP1CC1/N=C/C#CF | 78 ± 3 |
| C/C=N\C(C#CF)P=O | 86 ± 3 |
| C=CNC(C#CF)P=O | 88 ± 3 |